Calculated barriers for different R in [R]CCO[N+](=O)[O-] (gas phase, no zero-point energy; products apart; closed-shell steps only; lowest routes found)

R = isopropenyl: C=C(C)CCO[N+](=O)[O-] → C=CC(=C)C.O=[N+]([O-])O

barrier, reaction energy (kcal/mol)
R = benzyl, 51.8 ± 0.9, 18.6 ± 0.9
R = isopropenyl, 50.8 ± 0.6, 13.3 ± 0.6
R = 2-furyl, 49.2 ± 0.8, 13.8 ± 0.8
R = formyl, 47.0 ± 0.6, 14.2 ± 0.6
R = cyclopropyl, 49.7 ± 0.6, 16.7 ± 0.6
R = ethyl, 49.9 ± 0.6, 17.7 ± 0.6
R = dihydroxyboryl, 44.2 ± 0.6, 15.2 ± 0.6
R = methoxymethyl, 54.7 ± 0.6, 19.4 ± 0.6
R = acetoxy, 53.2 ± 0.7, 15.7 ± 0.7
R = carbamoyl, 46.6 ± 0.6, 16.8 ± 0.6
R = tert-butyl, 47.9 ± 0.7, 17.0 ± 0.7
R = 4-(trifluoromethyl)phenyl, 49.1 ± 1.1, 15.1 ± 1.1
R = aminomethyl, 47.7 ± 0.6, 17.9 ± 0.6
R = methylsulfonyl, 48.6 ± 0.7, 18.5 ± 0.7
R = propargyl, 52.5 ± 0.6, 18.4 ± 0.6
R = mercapto, 50.0 ± 0.5, 16.3 ± 0.5
R = phenoxy, 53.1 ± 0.9, 14.4 ± 0.9
R = 4-fluorophenyl, 48.5 ± 0.9, 15.2 ± 0.9
R = methoxycarbonyl, 46.5 ± 0.7, 16.3 ± 0.7
R = difluoromethyl, 51.6 ± 0.6, 18.7 ± 0.6
R = silyl, 46.1 ± 0.5, 18.0 ± 0.5
R = dimethylamino, 49.1 ± 0.6, 10.7 ± 0.6